Loss of hydrogen bromide, calculated barrier and reaction energy (gas phase, electronic energies; products apart; closed-shell steps only; ±0.7 kcal/mol)

(barrier, reaction energy; kcal/mol)
CCCPC(Br)(OC)OC → Br.CCCP=C(OC)OC: 14.7, +15.3
CCC(C)=C=C(N)Br → Br.CCC(C)=C=C=N: 27.1, +20.4
CN(OCS)[C@H]1NO[C@@]1(S)Br → Br.CN(OCS)C1NOC1=S: 38.8, +3.0
CO[C@](C)(CCS)[C@@](C)(P)Br → Br.COC(C)(CCS)C(C)=P: 42.0, +16.7
C=CC(=O)C(=N)Br → Br.C=CC(=O)C#N: 43.8, +7.9
CCOC(Cl)CBr → Br.C=C(Cl)OCC: 68.2, +21.2